Calculated start, saddle point and product (gas phase, electronic energies; ±1.5 kJ/mol)

C[C@]12CCO[C@H](CO1)O2 → C=C1CCOC(CO)O1

19
reactant, positions in Å
C -1.76 1.11 -0.98
C -0.63 0.37 -0.31
C 0.48 -0.09 -1.25
C 1.54 -0.84 -0.46
O 1.85 -0.18 0.77
C 0.70 0.24 1.44
C -0.34 -0.87 1.59
O -1.13 -0.75 0.41
O -0.02 1.18 0.68
H -1.85 2.10 -0.54
H -1.59 1.22 -2.05
H -2.69 0.57 -0.83
H 0.91 0.80 -1.72
H 0.07 -0.73 -2.03
H 2.48 -0.91 -1.01
H 1.19 -1.86 -0.25
H 1.02 0.69 2.37
H -0.97 -0.70 2.47
H 0.11 -1.86 1.66

19
transition state, 262 kJ/mol above the reactant
C -0.98 1.16 -1.63
C -0.32 0.93 -0.40
C 1.15 1.04 -0.16
C 1.63 -0.07 0.77
O 0.69 -0.29 1.81
C -0.60 -0.49 1.36
C -0.78 -1.63 0.33
O -0.27 -1.17 -0.87
O -1.08 0.67 0.65
H -2.03 1.41 -1.56
H -0.41 1.62 -2.42
H -0.87 -0.16 -1.58
H 1.30 2.02 0.31
H 1.68 1.02 -1.11
H 2.56 0.21 1.27
H 1.78 -0.98 0.19
H -1.23 -0.59 2.24
H -0.26 -2.52 0.70
H -1.85 -1.86 0.28

19
product, 69 kJ/mol relative to the reactant
C -0.89 1.52 -1.60
C -0.32 1.12 -0.47
C 1.13 1.26 -0.12
C 1.62 0.00 0.58
O 0.74 -0.31 1.65
C -0.59 -0.50 1.26
C -0.86 -1.78 0.48
O -0.35 -1.79 -0.84
O -1.11 0.62 0.54
H -1.96 1.42 -1.75
H -0.29 1.99 -2.37
H -0.77 -1.07 -1.32
H 1.24 2.10 0.57
H 1.71 1.47 -1.01
H 2.59 0.17 1.04
H 1.69 -0.83 -0.12
H -1.16 -0.53 2.18
H -0.38 -2.61 1.01
H -1.94 -1.95 0.49

Changing bonds at start, saddle and product (Å; atoms numbered as listed): C1–H12 1.09, 1.33, 2.61; C2–O8 1.43, 2.15, 2.94; O8–H12 2.39, 1.38, 0.96